Lowest calculated barriers found (electronic energies, gas phase; reactants and products apart; closed-shell steps only; from a machine-learned potential)

Start: C[Si]1(C)CC1.FCCC1=CN1

| product | reaction energy (kJ/mol) | barrier (kJ/mol) |
|---|---|---|
| C[Si]1(C)CCC1(C=N)CCF | -403 ± 3 | 54 ± 3 |
| CC[Si](C)(C)N1C=C1CCF | -207 ± 3 | 80 ± 3 |
| CC[Si](C)(C)C1(CCF)C=N1 | -297 ± 3 | 107 ± 3 |

Start: C[C@H]1C[C@]12CNCO2

| product | reaction energy (kJ/mol) | barrier (kJ/mol) |
|---|---|---|
| C=NC[C@@]1(O)C[C@@H]1C | 19 ± 2 | 247 ± 3 |
| C/C=C1/CNCOC1 | -41 ± 2 | 293 ± 9 |
| C=CC1(C)CNCO1 | -42 ± 2 | 303 ± 2 |
| CC1C/C1=C/NCO | 53 ± 2 | 376 ± 2 |
| CCCC1=CNCO1 | -45 ± 2 | 407 ± 2 |

Start: CC1=C(C)C(C)C=CO1

| product | reaction energy (kJ/mol) | barrier (kJ/mol) |
|---|---|---|
| C/C=C/C=O.CC#CC | 167 ± 2 | 295 ± 2 |
| C/C=C\C=O.CC#CC | 178 ± 2 | 302 ± 2 |
| C#C.C/C=C(/C)C(C)=O | 189 ± 2 | 311 ± 2 |
| CC1=C(C)[C@]2(C)O[C@@H]2C1 | 32 ± 2 | 323 ± 2 |
| C=C1[C@H](C)C[C@@H]2O[C@]12C | 42 ± 2 | 391 ± 2 |
| C#C[C@H](C)[C@H](C)C(C)=O | 76 ± 2 | 427 ± 2 |